Hydrogen shift, calculated barrier and reaction energy (electronic energies, gas phase; closed-shell steps only; ±0.6 kcal/mol)

(barrier, reaction energy; kcal/mol)
CC1CN(C)CN(O)C1 → C[C-]1CN(O)C[NH+](C)C1: 82.5, 73.5
CCC1=CSC(CO)S1 → CCC1C=[S+][C-](CO)S1: 72.7, 36.7
C[C@H]1CC[C@@H](C)N1C → CC1[CH-]CC(C)[NH+]1C: 75.0, 69.2
S=C1N[C@H]2CN[C@@H]1C2 → [S-]C1=N[C@H]2C[NH2+][C@@H]1C2: 63.5, 32.2
FC1=CC=NSC1 → FC1=CCN=[S+][CH-]1: 54.4, 24.5
CC1(C)SCNC1=S → CC1(C)[SH+]CN=C1[S-]: 67.7, 46.8
C=C1CN[C@H](C)[C@H]1F → C=C1C[NH2+]C(C)[C-]1F: 69.0, 59.7
OC1=CCNN[C]1 → OC1=[C-][NH2+]NC=C1: 55.4, 27.8
N=C=C1C(=N)CC1=N → N=C1C=C([NH-])C1C#[NH+]: 82.4, 36.1
C=C1NC(=C)N(C)OC1=O → C=C1[N-]C(=C)[NH+](C)OC1=O: 63.4, 36.9
C[SiH]1NCC=CC1=O → C[Si]1=[NH+]CCC=C1[O-]: 58.3, 33.4
CN1CCSC1 → C[NH+]1C[CH-]SC1: 74.2, 66.1